Computed reactions and their energies (gas phase, no zero-point energy; relative to separate molecules; products apart, ions in contact; closed-shell steps only)

CCCC(C1=C([NH2:2])CC1)=[CH2:1] → CCC/C(=C1\CCC1=[NH:2])[CH3:1] ([1,5] hydrogen shift): broken N2–H3; formed C1–H3; ΔE -12 ± 3 kJ/mol

NC1=C(C(=[CH2:1])[CH2:2][CH2:3][CH3:4])CC1 → NC1=C(C([CH3:1])=[CH2:2])CC1.[CH2:3]=[CH2:4] (loss of ethylene): broken C2–C3, C4–H5; formed C1–H5; ΔE 111 ± 3 kJ/mol

C=C(CCC)[C:1]1=[C:2]([NH2:3])CC1 → C=C(CCC)[C@:1]12CC[C@H:2]1[NH:3]2 (rearrangement): broken N3–H4; formed C1–N3, C2–H4; ΔE 87 ± 3 kJ/mol

CCCC(C1=[C:2](N)C[CH2:3]1)=[CH2:1] → CCC/C(=C1\[C@:2]2(N)C[C@H:3]12)[CH3:1] (rearrangement): broken C3–H4; formed C1–H4, C2–C3; ΔE 142 ± 3 kJ/mol

CCCC(C1=C(N)[CH2:2]C1)=[CH2:1] → CCC/C(=C1/C[CH:2]=C1N)[CH3:1] ([1,5] hydrogen shift): broken C2–H3; formed C1–H3; ΔE 16 ± 3 kJ/mol

C=C(CCC)C1=[C:1]([NH2:2])[CH2:3]C1 → C=C(CCC)C(C[CH3:3])=[C:1]=[NH:2] (rearrangement): broken C1–C3, N2–H4; formed C3–H4; ΔE 10 ± 3 kJ/mol


C[Si@@H]1CCC(=C=[NH:1])[C@:2]1(C)[SH:3] → C[SiH]1CCC(C#[N:1])=[C:2]1C.[SH2:3] (loss of hydrogen sulfide): broken N1–H4, C2–S3; formed S3–H4; ΔE -48 ± 3 kJ/mol

C[Si@@H]1CC[C:1](=C=[NH:2])[C@:3]1(C)[SH:4] → C[SiH](CC[C:1]#C[NH2:2])[C:3](C)=[S:4] (rearrangement): broken C1–C3, S4–H5; formed N2–H5; ΔE 99 ± 3 kJ/mol

C[Si@H]1CC[C:1](=C=N)[C@@:2]1(C)[SH:3] → C[SiH](CC[CH:1]=C=N)[C:2](C)=[S:3] (rearrangement): broken C1–C2, S3–H4; formed C1–H4; ΔE 58 ± 3 kJ/mol

C[Si@@H]1CC[C:1](=[C:2]=N)[C@]1(C)[SH:3] → C[Si@@H]1CC[C@@H:1]2[C@]1(C)[S:3][C:2]2=N (rearrangement): broken S3–H4; formed C1–H4, C2–S3; ΔE -10 ± 3 kJ/mol

C[Si@@H]1CC[C:1](=C=[NH:2])[C@@:3]1(S)[CH3:4] → C[SiH](CC[C:1]#C[NH2:2])[C:3](S)=[CH2:4] (rearrangement): broken C1–C3, C4–H5; formed N2–H5; ΔE 113 ± 3 kJ/mol

C[Si@@H]1CC[C:1](=[C:2]=[NH:3])[C@]1(C)S → C[Si@@H]1CC[C@@:1]2([C@]1(C)S)[CH:2]=[N:3]2 (rearrangement): broken N3–H4; formed C1–N3, C2–H4; ΔE 66 ± 3 kJ/mol


CC([O:3][CH:2](C=[CH2:1])CF)=[NH:4] → CC(=[O:3])[NH:4][CH2:1]/C=[CH:2]/CF ([3,3] sigmatropic shift): broken C2–O3; formed C1–N4; ΔE -65 ± 3 kJ/mol

CC([O:4][CH:3](CF)[CH:2]=[CH2:1])=[NH:5] → CC(=[O:4])[NH:5][C@H:2]1[CH2:1][C@@H:3]1CF (rearrangement): broken C3–O4; formed C1–C3, C2–N5; ΔE -43 ± 3 kJ/mol

FCC(OC(=[NH:3])[CH3:4])[CH:2]=[CH2:1] → FC[C@@H]1OC(=[CH2:4])[NH:3][C@@H:2]1[CH3:1] (rearrangement): broken C4–H5; formed C1–H5, C2–N3; ΔE -13 ± 3 kJ/mol

C=C[CH:1](OC(C)=N)[CH2:2][F:3] → C=C[C:1](OC(C)=N)=[CH2:2].[FH:3] (loss of hydrogen fluoride): broken C1–H4, C2–F3; formed F3–H4; ΔE 38 ± 3 kJ/mol

C=CC(CF)[O:1][C:2](=N)[CH3:3] → C=CC(CF)[OH:1].N=[C:2]=[CH2:3] (fragmentation): broken O1–C2, C3–H4; formed O1–H4; ΔE 159 ± 3 kJ/mol

C=CC(CF)O[C:1](=[NH:2])[CH3:3] → C=CC(CF)O[C:1]#[N:2].[CH4:3] (loss of methane): broken C1–C3, N2–H4; formed C3–H4; ΔE 111 ± 3 kJ/mol


C/[CH:1]=C(\S)[CH2:2][N:3]1C=[CH:4]NC1 → C[C@H:1](C(S)=[CH2:2])[C@H:4]1C=[N:3]CN1 ([3,3] sigmatropic shift): broken C2–N3; formed C1–C4; ΔE -39 ± 3 kJ/mol

C/C=C(\S)C[N:1]1C=[CH:2][NH:3][CH2:4]1 → C/C=C(\S)C/[N:1]=C/[CH2:2][N:3]=[CH2:4] (rearrangement): broken N1–C4, N3–H5; formed C2–H5; ΔE 28 ± 3 kJ/mol


COc1ccc(/[CH:1]=[CH:2]\[PH2:3])cc1 → COc1ccc([CH:1]2[CH2:2][PH:3]2)cc1 (rearrangement): broken P3–H4; formed C1–P3, C2–H4; ΔE -12 ± 3 kJ/mol

COc1ccc(/C=[CH:1]\P)[cH:2]c1 → COC1=C[C@H:2]2C(=C[C@H:1]2P)C=C1 (ring closure (ring of 4)): formed C1–C2; ΔE 171 ± 3 kJ/mol

COc1c[cH:2]c(/C=C\[PH2:1])c[cH:3]1 → COC1=C[CH:2]2C(=C[CH2:3]1)C=C[PH:1]2 (rearrangement): broken P1–H4; formed P1–C2, C3–H4; ΔE 35 ± 3 kJ/mol

P/C=C\c1cc[c:1]([O:2][CH3:3])cc1 → P/C=C\c1cc[cH:1]cc1.[O:2]=[CH2:3] (loss of formaldehyde): broken C1–O2, C3–H4; formed C1–H4; ΔE 55 ± 3 kJ/mol


C[C@:1]12N(O)BC[C@H:4]1[S:3][CH2:2]2 → C[C:1]1=[CH:4]CBN1O.[CH2:2]=[S:3] (retro-[2+2] cycloaddition): broken C1–C2, S3–C4; ΔE 133 ± 3 kJ/mol

C[C@@]12C[S:1][C@@H:2]1[CH2:3]BN2O → CC1(C[SH:1])N(O)B[CH:3]=[CH:2]1 (rearrangement): broken S1–C2, C3–H4; formed S1–H4; ΔE 15 ± 3 kJ/mol

C[C@@]12CS[C@@H]1C[BH:1][N:2]2[OH:3] → CC12CSC1C[BH-:1]1[NH+:2]2[O:3]1 (rearrangement): broken O3–H4; formed B1–O3, N2–H4; ΔE 2 ± 3 kJ/mol

C[C@@:1]12CS[C@@H:2]1CB[N:3]2[OH:4] → C[C:1]1=[N:3]BC[CH:2]=[S+]C1.[OH-:4] (loss of hydroxide): broken C1–C2, N3–O4; ΔE 261 ± 9 kJ/mol

C[C@]12N(O)BC[C@H:3]1[S:2][CH2:1]2 → CC1([CH3:1])N(O)BC[C:3]1=[S:2] (rearrangement): broken C1–S2, C3–H4; formed C1–H4; ΔE -9 ± 3 kJ/mol


CN1[C:2](=[CH2:1])C/[C:3]1=N\C=[O:4] → CN1[C@@:2]23C[C@@:3]12N=C[O:4][CH2:1]3 (rearrangement): formed C1–O4, C2–C3; ΔE 232 ± 3 kJ/mol

C=[C:1]1[CH2:2]/[C:3](=N\C=O)[N:4]1C → C=[C:1]=[CH2:2].C[N:4]=[C:3]=NC=O (retro-[2+2] cycloaddition): broken C1–N4, C2–C3; ΔE 175 ± 3 kJ/mol


S/[CH:1]=[CH:2]/[PH2:3] → S[CH:1]1[CH2:2][PH:3]1 (rearrangement): broken P3–H4; formed C1–P3, C2–H4; ΔE -7 ± 1 kJ/mol

P/[CH:2]=[CH:1]/[SH:3] → P[CH:2]1[CH2:1][S:3]1 (rearrangement): broken S3–H4; formed C1–H4, C2–S3; ΔE -5 ± 1 kJ/mol

P/[CH:1]=C/[SH:2] → P[CH2:1]C=[S:2] ([1,3] hydrogen shift): broken S2–H3; formed C1–H3; ΔE -6 ± 1 kJ/mol

C(=C\[SH:2])/[PH2:1] → C(C=[S:2])=[PH:1].[H:3][H:4] (loss of hydrogen): broken P1–H3, S2–H4; formed H3–H4; ΔE 129 ± 1 kJ/mol

S/[CH:1]=C/[PH2:2] → S[CH2:1]C=[PH:2] ([1,3] hydrogen shift): broken P2–H3; formed C1–H3; ΔE 4 ± 1 kJ/mol

P/[CH:2]=[CH:1]/[SH:3] → P[C:2]#[CH:1].[SH2:3] (loss of hydrogen sulfide): broken C1–S3, C2–H4; formed S3–H4; ΔE 135 ± 1 kJ/mol


CO[C:1]#C[C:2](C)(S)[Cl:3] → CO[C:1](=C=[C:2](C)S)[Cl:3] ([1,3] shift of a group): broken C2–Cl3; formed C1–Cl3; ΔE -55 ± 2 kJ/mol

COC#[C:1]C(C)(Cl)[SH:2] → C[O+]=C=[CH:1]C(C)(Cl)[S-:2] ([1,3] hydrogen shift): broken S2–H3; formed C1–H3; ΔE 161 ± 9 kJ/mol

COC#[C:1][C:2](C)(Cl)[SH:3] → CO[C]/[C:1](=[C:2](\C)Cl)[SH:3] ([1,2] shift of a group): broken C2–S3; formed C1–S3; ΔE 53 ± 2 kJ/mol

COC#C[C:1](Cl)([CH3:2])[SH:3] → COC#C[C:1](Cl)=[CH2:2].[SH2:3] (loss of hydrogen sulfide): broken C1–S3, C2–H4; formed S3–H4; ΔE 73 ± 2 kJ/mol


C([CH2:1][O:3]c1cccc[cH:4]1)#[NH+:2] → C(=[CH2:1])=[NH+:2][CH:4]1C=CC=CC1=[O:3] ([3,3] sigmatropic shift): broken C1–O3; formed N2–C4; ΔE 43 ± 3 kJ/mol

C(C[O:2]c1ccccc1)#[NH+:1] → C(C[OH+:2]c1ccccc1)#[N:1] ([1,4] hydrogen shift): broken N1–H3; formed O2–H3; ΔE 38 ± 3 kJ/mol


CCC(C)(C)[C:1](Br)([F:2])[NH:3]C → CCC(C)(C)/[C:1](Br)=[N:3]/C.[FH:2] (loss of hydrogen fluoride): broken C1–F2, N3–H4; formed F2–H4; ΔE 25 ± 3 kJ/mol

CN[C:3](F)(Br)[C:2](C)(C)[CH2:1]C → CN[CH:3](F)Br.C[CH:1]=[C:2](C)C (fragmentation): broken C1–H4, C2–C3; formed C3–H4; ΔE 103 ± 3 kJ/mol

CC[C:1](C)(C)[C:2](F)(Br)[NH:3]C → C/[N:3]=[C:2](\F)Br.CC[CH:1](C)C (fragmentation): broken C1–C2, N3–H4; formed C1–H4; ΔE 100 ± 3 kJ/mol

CC[C:1](C)(C)[C:2](F)(Br)[NH:3]C → C/[N:3]=[C:2](/F)Br.CC[CH:1](C)C (fragmentation): broken C1–C2, N3–H4; formed C1–H4; ΔE 91 ± 3 kJ/mol


C1NC(S[NH2:2])=[CH:3]1.O=C1C[CH:1](F)C1 → C1N[C-]([S+]=[NH:2])[CH2:3]1.O=C1C[CH:1](F)C1 (exchange): broken C1–H4, N2–H5; formed C1–H5, H4–C3; ΔE 55 ± 4 kJ/mol